Calculated reactions (gas phase, no zero-point energy; relative to separate molecules; ±0.7 kcal/mol)

Start: O=C=C=CNO.S=C1NOCO1
  O=C=C/C=N/O.S=C1NOCO1   activation energy -1.7 kcal/mol
  O=C=C(/C=N/O)C1(S)NOCO1   activation energy 10.0 kcal/mol  (addition)


Start: CNCN(C)N(C)C(N)=O
  CNCN(C)N(C)C(=N)O   activation energy 53.9 kcal/mol  ([1,3] hydrogen shift)
  C/N=C(\N)O.C/N=C/NC   activation energy 56.0 kcal/mol
  C/N=C(/N)O.C=NCNC   activation energy 62.3 kcal/mol
  CNCN(C)NC.N=C=O   activation energy 87.1 kcal/mol  (loss of isocyanic acid)